Calculated reaction path (electronic energies, gas phase; from a machine-learned potential, ±1.5 kJ/mol)

CC(=O)C(=O)CC1CO1 → CC(=O)C(=O)/C=C/CO

17
reactant, positions in Å
C -0.322 -0.435 -0.681
C 0.420 0.544 0.191
O -0.043 1.593 0.575
C 1.864 0.171 0.562
O 2.337 -0.853 0.125
C 2.595 1.132 1.446
C -1.772 -0.085 -0.811
C -2.773 -1.124 -1.039
O -2.607 -0.537 0.256
H -0.201 -1.440 -0.277
H 0.171 -0.442 -1.658
H 2.604 2.121 0.988
H 2.065 1.236 2.393
H 3.605 0.775 1.612
H -1.991 0.924 -1.137
H -2.454 -2.156 -1.116
H -3.699 -0.873 -1.537

17
transition state, 223 kJ/mol above the reactant
C -0.386 -0.394 -0.492
C 0.441 0.590 0.173
O 0.037 1.656 0.617
C 1.924 0.230 0.348
O 2.371 -0.773 -0.165
C 2.743 1.188 1.159
C -1.732 -0.013 -0.828
C -2.649 -1.116 -1.077
O -2.561 -0.963 0.359
H -1.296 -1.048 0.419
H 0.102 -1.158 -1.083
H 2.697 2.179 0.712
H 2.316 1.281 2.157
H 3.767 0.834 1.211
H -2.099 0.997 -0.729
H -2.233 -2.043 -1.455
H -3.644 -0.893 -1.434

17
product, -49 kJ/mol relative to the reactant
C -0.314 -0.367 -0.281
C 0.586 0.742 0.094
O 0.212 1.803 0.552
C 2.092 0.507 -0.108
O 2.478 -0.560 -0.530
C 2.992 1.648 0.251
C -1.636 -0.257 -0.116
C -2.608 -1.333 -0.472
O -3.446 -1.663 0.624
H -2.890 -1.980 1.338
H 0.140 -1.260 -0.688
H 2.749 2.514 -0.363
H 2.819 1.943 1.285
H 4.026 1.353 0.102
H -2.043 0.653 0.311
H -2.080 -2.212 -0.850
H -3.278 -0.980 -1.255

Bond lengths, start to saddle to product (Å; atoms in order): C1-H10 1.09, 1.44, 3.44; C7-O9 1.43, 1.73, 2.41; O9-H10 2.62, 1.27, 0.96